Calculated relative energies of isomers, kcal/mol (electronic energies, gas phase; best shapes found; machine-learned potential, ±0.6 kcal/mol)

isomer,energy
CN1CN=C(O)C1=S,0.0
C=NC(=O)/C(S)=N\C,33.7
CC/N=C(/O)C1=NS1,50.7
CN1SC12CN=C2O,55.9
C=N/C(O)=C1/SN1C,68.6